Calculated relative energies of isomers, kJ/mol (electronic energies, gas phase; best shapes found; ±3 kJ/mol)

COC=[N+](C)C < C[NH+]1CCOC1 < C=[N+](C)COC < C=NC[O+](C)C < CN1C[O+](C)C1
0, 14, 71, 192, 235

N=C1CCCO/C1=N/C(=O)O < O=C1N=C2OCCCC2N1O < O=C1NC2=C(CCCO2)NO1 < Oc1nc2c(n1O)CCCO2 < C=CCC(NO)C(=O)N=C=O < O=C=NC1=C(NO)CCCO1 < C=CC/C(NO)=C(\O)N=C=O
0, 119, 136, 170, 174, 177, 230